Calculated reactions, lowest barriers found (gas phase, no zero-point energy; reactants and products apart; closed-shell steps only; machine-learned potential)

Reactant: CN/C(O)=C(\C=O)C(C)N
Product: C/C=C(\C=O)C(=O)NC.N
Barrier: 16.2 ± 0.7 kcal/mol
Reaction energy: +12.7 ± 0.7 kcal/mol

Reactant: CN/C(O)=C(\C=O)C(C)N
Product: C/N=C(O)/C(=C\O)C(C)N
Barrier: 16.7 ± 0.7 kcal/mol
Reaction energy: +11.3 ± 0.7 kcal/mol

Reactant: CN/C(O)=C(\C=O)C(C)N
Product: CNC(=O)/C(=C\O)C(C)N
Barrier: 40.2 ± 0.7 kcal/mol
Reaction energy: -8.9 ± 0.7 kcal/mol

Reactant: CN/C(O)=C(\C=O)C(C)N
Product: CNC(=O)[C@H](C=O)[C@@H](C)N
Barrier: 54.2 ± 0.7 kcal/mol
Reaction energy: -3.9 ± 0.7 kcal/mol

Reactant: CN/C(O)=C(\C=O)C(C)N
Product: C.CNC(=O)/C(C=O)=C\N
Barrier: 64.7 ± 0.7 kcal/mol
Reaction energy: -7.1 ± 0.7 kcal/mol

---

Reactant: CCN=C=O
Product: C=C.N#CO
Barrier: 61.2 ± 0.4 kcal/mol
Reaction energy: +44.8 ± 0.4 kcal/mol

Reactant: CCN=C=O
Product: C=C.N=C=O
Barrier: 74.9 ± 0.4 kcal/mol
Reaction energy: +20.1 ± 0.4 kcal/mol

Reactant: CCN=C=O
Product: C/C=N/C=O
Barrier: 82.1 ± 0.4 kcal/mol
Reaction energy: +15.2 ± 0.3 kcal/mol

Reactant: CCN=C=O
Product: CCOC#N
Barrier: 84.8 ± 0.4 kcal/mol
Reaction energy: +24.8 ± 0.3 kcal/mol

Reactant: CCN=C=O
Product: O=CN1CC1
Barrier: 90.2 ± 2.0 kcal/mol
Reaction energy: +31.4 ± 0.3 kcal/mol

Reactant: CCN=C=O
Product: C=NC(C)=O
Barrier: 97.0 ± 0.4 kcal/mol
Reaction energy: +14.6 ± 0.3 kcal/mol

Reactant: CCN=C=O
Product: OC1=NCC1
Barrier: 99.3 ± 0.4 kcal/mol
Reaction energy: +25.1 ± 0.3 kcal/mol

Reactant: CCN=C=O
Product: CC1N=C1O
Barrier: 100.4 ± 0.4 kcal/mol
Reaction energy: +42.8 ± 0.3 kcal/mol

---

Reactant: O=C=C=CCS.OC1=CC1(F)Cl
Product: O=C(F)/C=C\CS.O=C1C=C1Cl
Barrier: 7.5 ± 0.8 kcal/mol
Reaction energy: -42.8 ± 0.8 kcal/mol

Reactant: O=C=C=CCS.OC1=CC1(F)Cl
Product: O=C=C[C@H](CS)[C@H]1C(=O)[C@@]1(F)Cl
Barrier: 11.4 ± 0.9 kcal/mol
Reaction energy: -41.9 ± 0.8 kcal/mol